Computed activation energies (gas phase, electronic energies; relative to separate molecules; machine-learned potential)

Reactions of CNC#CC=N.O=Nc1cnsc1
- CNC(=C=C[NH-])[N+](=O)c1cnsc1: barrier 16 ± 1 kcal/mol  (addition)
- CN=C=C(C=N)[NH+]([O-])c1cnsc1: barrier 29 ± 2 kcal/mol  (addition)
- CNC1=C=CN[C@H]2SN=C[C@@]12N=O: barrier 38 ± 1 kcal/mol  ([4+2] cycloaddition)
- CN=C=C(C=N)C1(N=O)C=NSC1: barrier 39 ± 1 kcal/mol  (addition)

---

Reactions of C=C1OC[C@H](C)[C@@]1(C)ON=O
- C[C@H]1CO[C@]2(CN=O)O[C@]12C: barrier 37 ± 1 kcal/mol
- CC1=C(CON=O)OCC1C: barrier 46 ± 1 kcal/mol  ([3,3] sigmatropic shift)
- C=C1OCC(C)=C1C.O=NO: barrier 49 ± 1 kcal/mol
- C=C1OCC(C)C1=C.O=NO: barrier 49 ± 1 kcal/mol
- C=C(OCC(C)N=O)C(C)=O: barrier 58 ± 1 kcal/mol